Computed reactions, easiest found (gas phase, no zero-point energy; reactants and products apart; closed-shell steps only)

reaction, reaction energy, barrier (kcal/mol)
NC(=O)C1CN1.P>>N[C@@](O)(P)[C@H]1CN1,6.2 ± 0.5,51.0 ± 0.5
NC(=O)C1CN1.P>>N[C@@](O)(P)[C@@H]1CN1,4.4 ± 0.5,55.9 ± 0.5
NC(=O)C1CN1.P>>N[C@@H](OP)[C@H]1CN1,0.2 ± 0.5,64.2 ± 0.5
NC(=O)C1CN1.P>>NP.O=CC1CN1,15.0 ± 0.5,71.6 ± 0.6
N#Cc1ccc(C2CN2)cc1.P>>N=C(P)c1ccc(C2CN2)cc1,-5.5 ± 0.8,52.4 ± 0.8
CCC1CN1.P>>CCC(P)CN,-33.1 ± 0.4,58.0 ± 2.0
CCC1CN1.P>>CCC1CN1P.[H][H],9.0 ± 0.4,59.9 ± 0.4
CCC1CN1.P>>CCC(C)NP,-39.0 ± 0.4,65.4 ± 2.0
NC1CN1.P>>NCC(N)P,-32.6 ± 0.3,41.1 ± 0.3
NC1CN1.P>>PNC1CN1.[H][H],9.0 ± 0.3,64.6 ± 0.4
C1CN1.P>>PN1CC1.[H][H],9.5 ± 0.3,60.7 ± 0.3
C1CN1.P>>PC1CN1.[H][H],9.9 ± 0.3,104.0 ± 0.4
C1N[C@@H]1[C@@H]1CO1.P>>OC[C@H](P)[C@@H]1CN1,-34.6 ± 0.5,57.3 ± 2.1